Calculated start, saddle point and product (gas phase, electronic energies; machine-learned potential, ±0.03 eV)

CSCNC(=O)Cc1ccco1 → CSC/N=C(/O)Cc1ccco1 ([1,3] hydrogen shift)

23
reactant, positions in Å
C -0.449 0.786 0.292
C 0.974 0.292 0.076
O 1.670 -0.140 0.969
N 1.457 0.406 -1.204
C 0.684 0.646 -2.391
C -0.909 0.587 1.685
C -1.059 1.421 2.743
C -1.521 0.610 3.831
C -1.615 -0.648 3.342
O -1.250 -0.683 2.032
S -0.360 -0.733 -2.956
C 0.924 -1.974 -3.171
H -1.111 0.266 -0.403
H -0.491 1.848 0.050
H 2.369 -0.005 -1.317
H 1.372 0.912 -3.191
H 0.003 1.482 -2.248
H -0.859 2.477 2.750
H -1.749 0.923 4.834
H -1.914 -1.587 3.770
H 0.437 -2.872 -3.543
H 1.665 -1.647 -3.899
H 1.402 -2.204 -2.221

23
transition state, 1.92 eV above the reactant
C -0.446 1.365 0.278
C 0.804 0.640 -0.109
O 1.781 0.448 0.703
N 1.158 0.159 -1.272
C 0.397 0.061 -2.486
C -0.945 0.990 1.627
C -0.814 1.548 2.854
C -1.505 0.682 3.762
C -1.998 -0.331 3.011
O -1.667 -0.161 1.702
S -0.231 -1.601 -2.830
C 1.350 -2.445 -3.004
H -1.223 1.197 -0.468
H -0.207 2.429 0.279
H 2.173 -0.063 -0.447
H 1.023 0.370 -3.322
H -0.480 0.708 -2.458
H -0.278 2.451 3.084
H -1.615 0.799 4.825
H -2.584 -1.202 3.237
H 1.135 -3.471 -3.291
H 1.949 -1.975 -3.782
H 1.894 -2.442 -2.062

23
product, 0.50 eV relative to the reactant
C -0.138 1.507 0.257
C 1.027 0.655 -0.176
O 1.968 0.613 0.793
N 1.241 0.032 -1.257
C 0.276 0.024 -2.329
C -0.743 1.039 1.532
C -0.893 1.607 2.752
C -1.576 0.642 3.563
C -1.781 -0.433 2.768
O -1.282 -0.211 1.521
S -0.519 -1.585 -2.530
C 0.919 -2.539 -3.045
H -0.895 1.539 -0.522
H 0.228 2.521 0.413
H 2.673 0.050 0.449
H 0.797 0.262 -3.256
H -0.546 0.732 -2.212
H -0.553 2.586 3.040
H -1.869 0.739 4.593
H -2.247 -1.389 2.922
H 0.589 -3.566 -3.178
H 1.308 -2.165 -3.989
H 1.690 -2.501 -2.282

Bond lengths, start to saddle to product (Å; atoms in order): N4-H15 1.01, 1.33, 2.23; O3-H15 2.39, 1.32, 0.97


C=C=CC1CC=C(F)S1 → C=C1C=CCC1C(F)=S ([3,3] sigmatropic shift)

16
reactant, positions in Å
C 2.326 0.339 -1.363
C 1.743 -0.180 -0.315
C 1.161 -0.704 0.733
C -0.168 -0.254 1.276
C -0.773 0.947 0.535
C -1.557 0.392 -0.617
C -1.923 -0.870 -0.413
F -2.681 -1.604 -1.223
S -1.381 -1.629 1.074
H 3.033 1.151 -1.265
H 2.118 -0.039 -2.355
H 1.631 -1.541 1.236
H -0.087 -0.071 2.346
H 0.023 1.617 0.211
H -1.431 1.505 1.207
H -1.842 0.957 -1.490

16
transition state, 1.33 eV above the reactant
C 1.618 0.164 -1.696
C 0.978 -0.142 -0.561
C 1.138 -0.508 0.748
C -0.035 -0.120 1.543
C -0.712 1.019 0.788
C -0.882 0.335 -0.565
C -1.560 -0.868 -0.350
F -1.911 -1.680 -1.352
S -1.296 -1.529 1.197
H 2.649 0.491 -1.671
H 1.117 0.137 -2.652
H 1.789 -1.312 1.059
H 0.059 -0.042 2.619
H -0.052 1.882 0.725
H -1.668 1.302 1.225
H -1.041 0.889 -1.478

16
product, -1.11 eV relative to the reactant
C 1.328 -0.685 -1.645
C 0.772 -0.171 -0.544
C 1.404 0.026 0.755
C 0.594 0.685 1.595
C -0.719 1.038 0.956
C -0.674 0.323 -0.406
C -1.575 -0.873 -0.508
F -1.688 -1.240 -1.793
S -2.306 -1.716 0.643
H 2.355 -1.017 -1.634
H 0.773 -0.790 -2.566
H 2.402 -0.319 0.976
H 0.841 0.954 2.610
H -0.812 2.117 0.823
H -1.568 0.704 1.551
H -0.932 0.981 -1.236

Bond lengths, start to saddle to product (Å; atoms in order): C4-S9 1.84, 1.92, 3.88; C2-C6 3.36, 1.92, 1.53


N#CC1=NCC1=O → C=N[C]C#N.[C-]#[O+] (retro-[3+1] cycloaddition)

9
reactant, positions in Å
N -1.371 -2.907 0.663
C -0.980 -1.838 0.447
C -0.417 -0.559 0.156
N -0.991 0.598 0.212
C 0.240 1.337 -0.232
C 0.936 -0.037 -0.298
O 2.004 -0.476 -0.566
H 0.102 1.846 -1.182
H 0.612 2.024 0.525

9
transition state, 1.73 eV above the reactant
N -1.873 -2.849 0.784
C -1.306 -1.869 0.526
C -0.464 -0.789 0.164
N -0.727 0.423 0.192
C 0.059 1.434 -0.191
C 1.532 -0.063 -0.580
O 2.648 -0.279 -0.619
H -0.177 1.900 -1.141
H 0.444 2.080 0.589

9
product, 0.97 eV relative to the reactant
N -2.126 -2.614 0.936
C -1.361 -1.782 0.669
C -0.313 -0.893 0.338
N -0.463 0.316 0.222
C -0.428 1.573 0.040
C 2.416 -0.029 -1.299
O 3.249 -0.766 -1.112
H -0.608 1.963 -0.950
H -0.232 2.219 0.882

Changing bonds at start, saddle and product (Å; atoms numbered as listed): C3-C6 1.52, 2.25, 3.30; C5-C6 1.54, 2.14, 3.53